Calculated reaction energies (gas phase, electronic energies; products apart; machine-learned potential, ±0.6 kcal/mol)

# C=C(S)N(O)C(N)(O)SC
1. C/C(S)=N\O.CSC(=N)O; ΔE = -8.8 kcal/mol
2. C/C(S)=N/O.CSC(=N)O; ΔE = -12.1 kcal/mol
3. C=C(S)N(O)C(=O)SC.N; ΔE = -5.7 kcal/mol  (loss of ammonia)
4. CSC(N)(O)N(O)C(C)=S; ΔE = -17.3 kcal/mol  ([1,3] hydrogen shift)

* * *

# C[C@@]1(O)C[C@@H](Br)O1
1. CC(=O)CC(O)Br; ΔE = -15.8 kcal/mol
2. Br.C=C(O)CC=O; ΔE = 11.2 kcal/mol  (loss of hydrogen bromide)
3. C=CBr.CC(=O)O; ΔE = -4.0 kcal/mol  (retro-[2+2] cycloaddition)
4. CC1=CC(Br)O1.O; ΔE = 27.8 kcal/mol  (loss of water)

* * *

# CCN(S)C(=N)CS
1. CCN(S)C1(N)CS1; ΔE = 9.6 kcal/mol
2. C=C.N/C(CS)=N\S; ΔE = 14.9 kcal/mol  (loss of ethylene)
3. CCN(S)/C(N)=C\S; ΔE = 10.6 kcal/mol  ([1,3] hydrogen shift)